Computed reactant, transition state and product (electronic energies, gas phase; ±0.6 kcal/mol)

CC1(N)CNCOC1=O → C=NCO/C([O-])=C(/C)[NH3+]

19
reactant, positions in Å
C 0.5 1.6 -1.0
C 0.3 0.2 -0.5
N 0.6 -0.8 -1.4
C -1.2 0.0 -0.1
N -1.4 -1.2 0.7
C -0.7 -1.0 1.9
O 0.7 -0.7 1.8
C 1.2 -0.0 0.7
O 2.4 0.3 0.7
H -0.1 1.8 -1.9
H 0.3 2.4 -0.3
H 1.6 1.7 -1.3
H 1.6 -0.8 -1.6
H 0.2 -0.6 -2.3
H -1.6 0.9 0.4
H -1.8 -0.0 -1.0
H -1.0 -2.0 0.1
H -1.2 -0.2 2.5
H -0.7 -1.9 2.4

19
transition state, 62.6 kcal/mol above the reactant
C 0.8 1.5 -1.5
C 0.6 0.3 -0.6
N 0.4 -1.0 -1.1
C -1.6 0.2 0.3
N -1.5 -1.1 0.7
C -0.6 -1.1 1.9
O 0.8 -0.9 1.4
C 0.9 0.4 0.8
O 1.2 1.3 1.5
H 0.0 1.5 -2.3
H 0.8 2.4 -1.0
H 1.8 1.4 -2.0
H 1.2 -1.6 -1.0
H 0.2 -1.0 -2.1
H -1.4 1.0 1.0
H -2.2 0.4 -0.6
H -0.4 -1.4 -0.6
H -0.8 -0.4 2.6
H -0.6 -2.1 2.3

19
product, 56.0 kcal/mol relative to the reactant
C 1.7 1.2 -1.7
C 1.2 0.2 -0.7
N 1.0 -1.2 -1.3
C -2.7 0.3 1.0
N -2.0 -0.7 0.9
C -0.9 -0.9 1.8
O 0.3 -0.9 1.1
C 0.7 0.3 0.5
O 0.5 1.3 1.2
H 1.0 1.4 -2.5
H 1.7 2.2 -1.1
H 2.7 1.1 -2.1
H 1.9 -1.6 -1.6
H 0.4 -1.2 -2.1
H -2.5 1.1 1.7
H -3.5 0.5 0.3
H 0.5 -1.7 -0.6
H -0.9 -0.0 2.5
H -1.0 -1.8 2.4

Bond lengths, start to saddle to product (Å; atoms in order): C2–C4 1.53, 2.34, 4.27; N5–H17 1.01, 1.72, 3.11; N3–H17 2.56, 1.07, 1.03